Isomers, calculated energies in kJ/mol (gas phase, electronic energies; best shapes found)

N#CC1=CN(CO)C1  0
C=NCC(=C=N)C=O  2 ± 2
N=C=C1CN2COC12  162 ± 2
C1=N[C@]12CN1CO[C@H]12  227 ± 2

---

CC(C)(N)CSC=O  0
CC1(C)CSCON1  157 ± 2
C=[S+]CC(C)(C)N[O-]  364 ± 9
[CH]SCC(C)(C)NO  403 ± 2
[CH2-][SH+]CON=C(C)C  421 ± 2

---

S=CC1CCCO1  0
C=CCC(S)C=O  1 ± 2
C=CCO/C=C\S  74 ± 2

---

N=C1OCN=C1N  0
Nc1ncoc1N  27 ± 2
NC(=C=[NH2+])/N=C\[O-]  169 ± 2